Computed reactions and barriers (electronic energies, gas phase; reactants and products apart; machine-learned potential)

C=C1[S:1][C:2](=O)[C:3]1=O → C=C1[S:1][C:3]1=O.[O+]#[C-:2] (loss of carbon monoxide): broken S1–C2, C2–C3; formed S1–C3; energy change 0.95 ± 0.02 eV, barrier 1.57 ± 0.02 eV

C=[C:1]1[S:2][C:3](=O)[C:4]1=O → C=[C:1]=[C:4]=O.O=[C:3]=[S:2] (retro-[2+2] cycloaddition): broken C1–S2, C3–C4; energy change 0.78 ± 0.02 eV, barrier 2.67 ± 0.02 eV

O=C1C(=O)[S:3][C:2]1=[CH2:1] → O=C(C(=O)[SH:3])[C:2]#[CH:1] (rearrangement): broken C1–H4, C2–S3; formed S3–H4; energy change 1.12 ± 0.02 eV, barrier 3.80 ± 0.02 eV


COn1[n:3]cn[n:4]1.Cl/C=C\[CH:2]=[CH2:1] → CON1[N:3]2C=N[N:4]1[CH2:1][CH:2]2/C=C\Cl ([4+2] cycloaddition): formed C1–N4, C2–N3; energy change 0.87 ± 0.04 eV, barrier 1.78 ± 0.04 eV

COn1nc[n:3][n:4]1.Cl/[CH:2]=C\C=[CH2:1] → CON1N=C[N:3]2[CH2:1]C=C[CH:2](Cl)[N:4]12 ([4+2] cycloaddition): formed C1–N3, C2–N4; energy change 0.29 ± 0.04 eV, barrier 2.15 ± 0.10 eV

COn1nn[cH:3]n1.Cl/[CH:2]=C\C=[CH2:1] → COn1nn[c:3]([CH:2](Cl)/C=C/[CH3:1])n1 (addition): broken C3–H4; formed C1–H4, C2–C3; energy change -1.04 ± 0.04 eV, barrier 3.37 ± 0.04 eV